Loss of formaldehyde: 10 computed examples (gas phase, electronic energies; products apart; closed-shell steps only; from a machine-learned potential)

reaction energy, barrier in kcal/mol
- OCC(C#CF)S/N=C\S → C=O.FC=C=CS/N=C\S: 6.0 ± 0.7, 42.5 ± 0.7
- COC(CS)C(C)=C=N → C/C(C=N)=C\CS.C=O: 1.3 ± 0.6, 50.2 ± 0.7
- COC(CS)C(C)=C=N → C/C(C=N)=C/CS.C=O: 1.8 ± 0.6, 48.4 ± 0.7
- OCCC1=C(S)CN1 → C=C1NCC1S.C=O: 18.8 ± 0.6, 37.5 ± 0.6
- COCNC(=O)N[Si](C)(C)C → C=O.CNC(=O)N[Si](C)(C)C: 14.4 ± 0.8, 77.6 ± 0.8
- C/C=C(\N=C\O)C(=S)OC → C=O.CCC(=C=S)/N=C/O: 32.6 ± 0.7, 70.6 ± 0.7
- CC[C@@H](O)[C@](C)(O)CO → C=O.CC[C@@H](O)[C@H](C)O: 22.7 ± 0.4, 100.8 ± 0.4
- CONC(=O)NCC#N → C=O.N#CCNC(=N)O: -9.3 ± 0.6, 55.6 ± 0.6
- C=C(C)C(F)(CC)CO → C=O.CCC(F)=C(C)C: 19.4 ± 0.6, 45.8 ± 0.6
- COc1ccc(NC(=O)NF)cc1 → C=O.O=C(NF)Nc1ccccc1: 17.6 ± 0.9, 115.0 ± 0.9